Addition, calculated barrier and reaction energy (gas phase, electronic energies; relative to the pair in contact; ±0.7 kcal/mol)

(barrier, reaction energy; kcal/mol)
CC#[O+].COC/C=C/CCl>>COCC(/C=C/Cl)C(C)=[OH+]  12.8  -24.2
CC#[O+].CC(=O)O/C=C/CCl>>CC(=O)/[O+]=C(/C)O/C=C/CCl  1.3  0.5
C=[NH2+].CC(C)/C=C\CCl>>C[NH2+]C(/C=C/Cl)C(C)C  29.6  -17.1
CC/C=C/CCl.C[O-]>>CC[CH-]C(CCl)OC  17.3  15.2
C#CC/C=C\CCl.[CH2-]C#N>>[CH-]=C(CC#N)C/C=C\CCl  10.3  -12.7
CC(C)(C)/C=C/CCl.[OH-]>>CC(C)(C)[CH-]C(O)CCl  12.1  7.8
CC(=O)[O-].O=[N+]([O-])/C=C/CCl>>CC(=O)OC(C=[N+]([O-])[O-])CCl  9.8  3.2
Cl/C=C/CCl.[CH2-]C#N>>N#CCC([CH-]Cl)CCl  11.3  -5.4
CC#C/C=C/CCl.[CH2-]C#N>>C/[C-]=C(/C=C/CCl)CC#N  15.1  -5.7
CC#[O+].FC(F)(F)/C=C/CCl>>CC(=[OH+])C(/C=C/Cl)C(F)(F)F  22.8  -5.2